Computed barriers for different R in [R]COC with ammonia (gas phase, no zero-point energy; relative to separate molecules; closed-shell steps only; lowest routes found; ±0.6 kcal/mol)

R = trifluoromethyl: COCC(F)(F)F.N → CO.NCC(F)(F)F

barrier, kcal/mol
COC.N → CN.CO: 80
COCC(F)(F)F.N → CO.NCC(F)(F)F: 82
COCCC(C)=O.N → CC(=O)CCN.CO: 82
COCC(C)(C)C.N → CC(C)(C)CN.CO: 83
COCB(O)O.N → CO.NCB(O)O: 88